Easiest reactions found, calculated (electronic energies, gas phase; relative to the pair in contact; products in contact; ±0.6 kcal/mol)

CC(=[NH2+])CC(C)=O.N

| product | barrier (kcal/mol) | reaction energy (kcal/mol) | kind |
|---|---|---|---|
| C=C(C)[NH3+].CC(N)=O | 37 | 0 |  |